Calculated reactions, lowest barriers found (gas phase, no zero-point energy; reactants and products apart; ±4 kJ/mol)

product, barrier, reaction energy (kJ/mol)

From NNC(O)=C=O.OC/N=C(/O)P
NNC(=O)C(=O)C(O)(P)NCO	43	-219  (addition)
N/N=C(\O)C(=O)C(O)(P)NCO	80	-193  (addition)
NN/C(O)=C/O.O=C/N=C(/O)P	104	-99